Computed reactions and their energies (electronic energies, gas phase; products apart; closed-shell steps only; machine-learned potential)

N=C1[C@H]2ON=C[C@@]12N
1. [NH-]c1concc1=[NH2+]; ΔE -95 ± 2 kJ/mol  (ring opening)
2. Nc1cnoc1.[C-]#[NH+]; ΔE -70 ± 2 kJ/mol  (retro-[2+1] cycloaddition)
3. C#N.N=C=C(N)C=O; ΔE -130 ± 2 kJ/mol  (loss of hydrogen cyanide)
4. N=c1cc(N)cno1; ΔE -188 ± 2 kJ/mol
5. N=C=CO/N=C\[C]N; ΔE 172 ± 2 kJ/mol

* * *

C/C=C/[C@H](CC)[C@@H](C)OC
1. C=C.CC/C=C/C(C)OC; ΔE 107 ± 2 kJ/mol  (loss of ethylene)
2. C=CC(/C=C/C)CC.CO; ΔE 78 ± 2 kJ/mol  (loss of methanol)
3. CC[C@@H]1CO[C@H](C)[C@H]1CC; ΔE -85 ± 2 kJ/mol

* * *

N#C[C-]1C=CC(N)(C2=CCC2)C=C1
1. N#Cc1ccc(C2(N)[CH-]CC2)cc1; ΔE 43 ± 4 kJ/mol  ([1,2] shift of a group)
2. C=CC(=C)C1(N)C=C[C-](C#N)C=C1; ΔE -35 ± 4 kJ/mol  (ring opening)